Lowest calculated barriers found (electronic energies, gas phase; relative to the pair in contact; products in contact; closed-shell steps only; from a machine-learned potential)

reaction, barrier, reaction energy (kcal/mol)
C#CCc1ccccn1.[Cl-] >> ClCc1ccccn1.[C-]#C  64.9 ± 0.7  55.2 ± 0.7
C[Si](C)(C)c1ccccn1.[Cl-] >> C[Si](C)(C)C1=CC=CC1=N.[Cl-]  101.1 ± 0.8  18.6 ± 0.8
C[Si](C)(C)c1ccccn1.[Cl-] >> C=C1C=NC([Si](C)(C)C)=C1.[Cl-]  141.6 ± 0.8  25.0 ± 0.8
Cc1ccccn1.[Cl-] >> C/C=C1/C=CC=N1.[Cl-]  121.3 ± 0.6  22.8 ± 0.6
Cc1ccccn1.[Cl-] >> C=C1C=NC(C)=C1.[Cl-]  147.9 ± 0.6  26.2 ± 0.6
Nc1ccccn1.[Cl-] >> Cl.[NH-]c1ccccn1  43.7 ± 0.6  43.0 ± 0.6
Nc1ccccn1.[Cl-] >> [CH]/N=C(\N)C=C=C.[Cl-]  146.6 ± 0.6  110.1 ± 0.6
COc1ccc(-c2ccccn2)cc1.[Cl-] >> Cl.[O-]Cc1ccc(-c2ccccn2)cc1  101.2 ± 1.1  38.3 ± 1.1
[Cl-].c1ccc(C2CO2)nc1 >> [O-]C(CCl)c1ccccn1  22.2 ± 0.7  15.1 ± 0.7
[Cl-].c1ccc(C2CO2)nc1 >> ClCO/C=C1\C=CC=C[N-]1  41.0 ± 0.7  35.7 ± 0.7
[Cl-].c1ccncc1 >> C=C1C=CC=N1.[Cl-]  125.8 ± 2.1  23.9 ± 0.5
[Cl-].c1ccncc1 >> C=C1C=CN=C1.[Cl-]  146.2 ± 0.5  27.8 ± 0.5
CC(=O)Cc1ccccn1.[C-]#N >> CC([O-])(C#N)Cc1ccccn1  12.8 ± 0.8  5.5 ± 0.9
C=C(C)c1ccccn1.[CH2-]C#N >> C/C(CCC#N)=C1\C=CC=C[N-]1  4.9 ± 0.8  -22.1 ± 0.8
C=C(C)c1ccccn1.[CH2-]C#N >> C=C([CH2-])c1ccccn1.CC#N  14.2 ± 0.8  5.4 ± 0.8
FC(F)c1ccccn1.[CH2-]C#N >> N#CCC1C=C[N-]C(C(F)F)=C1  8.8 ± 0.8  -7.5 ± 0.8
FC(F)c1ccccn1.[CH2-]C#N >> N#CCC1C=C[CH-]N=C1C(F)F  12.1 ± 0.9  -3.8 ± 0.8
FC(F)c1ccccn1.[CH2-]C#N >> CC#N.FC(F)c1c[c-]ccn1  17.2 ± 0.8  12.3 ± 0.8
FC(F)c1ccccn1.[CH2-]C#N >> CC#N.FC(F)C1=C=CC=C[N-]1  18.2 ± 0.8  11.3 ± 0.8
FC(F)c1ccccn1.[CH2-]C#N >> C=C1[N-][C@@H]2C=C[C@@]1(C(F)F)N=C2  41.8 ± 0.9  25.2 ± 0.9
C=CCc1ccccn1.[CH2-]C#N >> C=CCC1=CC=CC(CC#N)[N-]1  13.2 ± 0.8  -2.9 ± 0.8
C=CCc1ccccn1.[CH2-]C#N >> C=CCc1c[c-]ccn1.CC#N  19.4 ± 0.8  15.4 ± 0.8
C=CCc1ccccn1.[CH2-]C#N >> C=CCC1=CC=C=C[N-]1.CC#N  20.2 ± 0.8  16.5 ± 0.8
C=CCc1ccccn1.[CH2-]C#N >> [CH2-]C(CC#N)Cc1ccccn1  22.1 ± 0.8  12.5 ± 0.8
C=CCc1ccccn1.[CH2-]C#N >> C=[C-]Cc1ccccn1.CC#N  27.0 ± 0.8  25.4 ± 0.8
CC(C)c1ccccn1.[CH2-]C#N >> CC(C)C1=CC(CC#N)C=C[N-]1  12.6 ± 0.8  -2.4 ± 0.8
CC(C)c1ccccn1.[CH2-]C#N >> CC(C)C1(CC#N)C=CC=C[N-]1  15.3 ± 0.8  -1.0 ± 0.8
CC(C)c1ccccn1.[CH2-]C#N >> CC#N.CC(C)C1=C=CC=C[N-]1  20.6 ± 0.8  17.0 ± 0.8
CC(C)c1ccccn1.[CH2-]C#N >> CC#N.CC(C)c1ccc[c-]n1  28.1 ± 0.8  23.5 ± 0.8
CC(C)c1ccccn1.[CH2-]C#N >> CC#N.[CH2-]C(C)c1ccccn1  33.3 ± 0.8  32.5 ± 0.9